Easiest reactions found, calculated (electronic energies, gas phase; reactants and products apart; machine-learned potential, ±3 kJ/mol)

N=C=C=CF.OC1(Br)C=CO1

| product | reaction energy (kJ/mol) | barrier (kJ/mol) | kind |
|---|---|---|---|
| Br.N#C/C=C\F.O=C1C=CO1 | -160 | 32 | loss of hydrogen bromide |